CP(C)/C=C/C#N with 5 partners: lowest calculated barriers found (gas phase, electronic energies; relative to the pair in contact; products in contact; from a machine-learned potential, ±0.6 kcal/mol)

- methaniminium → CP(C)/C=C/C#[N+]CN (barrier 3.0 kcal/mol, reaction energy +1.4 kcal/mol)
- methoxide → CO.[CH2-]P(C)/C=C/C#N (barrier 5.9 kcal/mol, reaction energy +2.4 kcal/mol)
- cyanide → CP(C)C(C#N)[CH-]C#N (barrier 9.2 kcal/mol, reaction energy -6.6 kcal/mol)
- bromide → C/P=C\[CH-]C#N.CBr (barrier 44.0 kcal/mol, reaction energy +36.4 kcal/mol)
- chloride → C/P=C/[CH-]C#N.CCl (barrier 46.7 kcal/mol, reaction energy +35.2 kcal/mol)